Easiest reactions found, calculated (gas phase, electronic energies; products apart; closed-shell steps only)

# CC1CC(O)=N/C1=N\O

| product | barrier (kJ/mol) | reaction energy (kJ/mol) | kind |
|---|---|---|---|
| CC1CC(=O)N/C1=N\O | 166 ± 3 | -64 ± 3 | [1,3] hydrogen shift |
| CC(C)/C(N=C=O)=N/O | 344 ± 3 | -7 ± 3 |  |
| CC1C=C(O)N/C1=N\O | 376 ± 3 | 45 ± 3 |  |

# CC#CC(N)/C(S)=N/C

| product | barrier (kJ/mol) | reaction energy (kJ/mol) | kind |
|---|---|---|---|
| C/N=C1\SC(C)C=C1N | 221 ± 3 | -185 ± 3 |  |

# CC([SiH3])C1=CC1

| product | barrier (kJ/mol) | reaction energy (kJ/mol) | kind |
|---|---|---|---|
| C=C/C([SiH3])=C/C | 159 ± 2 | -138 ± 2 |  |
| C=C1[C@@H](C)[C@H]1[SiH3] | 212 ± 9 | -64 ± 2 |  |
| CC=C=CC[SiH3] | 228 ± 2 | -85 ± 2 |  |
| CC=C1C=C1.[SiH4] | 270 ± 2 | 150 ± 2 |  |

# CCCCC(O)CC

| product | barrier (kJ/mol) | reaction energy (kJ/mol) | kind |
|---|---|---|---|
| C/C=C\CCCC.O | 295 ± 1 | 55 ± 1 | loss of water |
| C/C=C/CCCC.O | 298 ± 1 | 51 ± 1 | loss of water |
| CCC=O.CCCC | 373 ± 1 | 51 ± 1 |  |
| CC.CCCCC=O | 374 ± 1 | 52 ± 1 | loss of ethane |